Lowest calculated barriers found (electronic energies, gas phase; products apart; closed-shell steps only; ±2 kJ/mol)

reactant: CC(=O)SCC(C)C
product: C=C(C)C.CC(O)=S
barrier: 237 kJ/mol
reaction energy: +109 kJ/mol

reactant: CC(=O)SCC(C)C
product: C=C(O)SCC(C)C
barrier: 296 kJ/mol
reaction energy: +94 kJ/mol

reactant: CC(=O)SCC(C)C
product: C=C(C)C.CC(=O)S
barrier: 303 kJ/mol
reaction energy: +101 kJ/mol

reactant: CC(=O)SCC(C)C
product: CC(=O)CC(C)CS
barrier: 341 kJ/mol
reaction energy: +32 kJ/mol

reactant: CC(=O)SCC(C)C
product: C=S.CC(=O)C(C)C
barrier: 408 kJ/mol
reaction energy: +148 kJ/mol